Lowest calculated barriers found (gas phase, no zero-point energy; reactants and products apart; closed-shell steps only; from a machine-learned potential)

CC1=C(CN)N1
* C/C(N)=C1\CN1, energy change -1.18 ± 0.02 eV   activation energy 1.87 ± 0.09 eV
* C=N.CC1=[C-][NH2+]1, energy change 1.64 ± 0.02 eV   activation energy 1.94 ± 0.02 eV
* C=C1N=C1CN.[H][H], energy change 0.57 ± 0.02 eV   activation energy 2.78 ± 0.02 eV

O=CC1(F)NS1.OC1CCN1O
* N=C(F)C=O.OC1CC[N+]1(O)[S-], energy change -0.32 ± 0.04 eV   activation energy 0.23 ± 0.04 eV
* O[C@@H]1CCN1O[C@@H](O)[C@]1(F)NS1, energy change -0.66 ± 0.04 eV   activation energy 1.45 ± 0.04 eV
* O[C@@H](O[C@H]1CCN1O)[C@@]1(F)NS1, energy change -0.59 ± 0.04 eV   activation energy 1.93 ± 0.04 eV

C[C@@]1(C#N)C[C@@]1(N)C=S
* CC(=C=N)CC(=N)C=S, energy change 0.61 ± 0.03 eV   activation energy 1.66 ± 0.03 eV

C=C(N)COCS
* CC1(N)COCS1, energy change -0.70 ± 0.02 eV   activation energy 1.46 ± 0.02 eV
* C=C(N)CO.C=S, energy change 0.82 ± 0.02 eV   activation energy 1.79 ± 0.02 eV
* NC1COCSC1, energy change -0.59 ± 0.02 eV   activation energy 3.10 ± 0.09 eV

O[C@@H]1CC[C@]2(BO1)CS2
* C=C1CCC(O)OBS1, energy change -0.34 ± 0.03 eV   activation energy 1.59 ± 0.03 eV
* O=CCCC1(BO)CS1, energy change 0.23 ± 0.03 eV   activation energy 2.11 ± 0.03 eV
* OC1CC/C(=C/S)BO1, energy change 0.16 ± 0.03 eV   activation energy 2.44 ± 0.09 eV
* OC1CC=C(CS)BO1, energy change 0.22 ± 0.03 eV   activation energy 2.58 ± 0.03 eV
* CCC1(BOC=O)CS1, energy change 0.19 ± 0.03 eV   activation energy 3.92 ± 0.03 eV

C#CC(=C=C)CCC
* C=C=C=C=C.C=CC, energy change 1.25 ± 0.02 eV   activation energy 2.65 ± 0.02 eV
* C=C=C1CCCC1=C, energy change -1.32 ± 0.01 eV   activation energy 3.06 ± 0.09 eV

CC(C)/N=C1\CCN1
* C=[NH+]C(=C)[N-]C(C)C, energy change 1.70 ± 0.02 eV   activation energy 2.45 ± 0.02 eV
* C=C.CC(C)N=C=N, energy change 0.69 ± 0.02 eV   activation energy 2.51 ± 0.03 eV
* CC(C)NC1=NCC1, energy change 0.01 ± 0.02 eV   activation energy 2.58 ± 0.02 eV
* CC(C)NC1=CCN1, energy change 0.65 ± 0.02 eV   activation energy 3.90 ± 0.02 eV

C=CC(Cl)C(=C=O)NN
* C=C/C=C(/NN)C(=O)Cl, energy change -0.90 ± 0.03 eV   activation energy 1.26 ± 0.03 eV
* NN[C@@]12C(=O)C[C@@H]1[C@H]2Cl, energy change 0.05 ± 0.03 eV   activation energy 1.27 ± 0.03 eV
* NNC#COC/C=C/Cl, energy change 1.74 ± 0.03 eV   activation energy 2.35 ± 0.03 eV